Loss of methane: 13 computed examples (gas phase, electronic energies; products apart, ions in contact; closed-shell steps only)

(reaction energy; kJ/mol)
CC(=O)NC1CCC1=O | C.O=C=NC1CCC1=O | 71 ± 3
C[C@H]1C[C@](C)(O)[C@@H]1C | C.C[C@H]1CC(=O)[C@@H]1C | 32 ± 1
CC/C(=C\CCF)PC | C.C=C(/C=C\CF)PC | 90 ± 3
CCC(=O)[C@H](C)O[C@@H](C)N | C.CCC(=O)C(C)OC=N | 42 ± 3
CC(C)(C)O/C=C/C=[OH+] | C.CC(C)=[O+][C]/C=C\O | 319 ± 2
CP/C(N)=C(\C)NO | C.C=C(NO)C(N)=P | 73 ± 2
CC1=C(C(C)O)N=[NH+][BH2-]1 | C.CC1=C(C=O)N=[NH+][BH2-]1 | 37 ± 3
CB(NC(C)=O)C(F)C#N | C.CB(N=C=O)C(F)C#N | 72 ± 3
CSNCOC(C)(O)SC | C.CSNCOC(=O)SC | -37 ± 3
CC1/C(=C(\O)Cl)N1C | C.CN1C=C1C(=O)Cl | 144 ± 2
C=C([SiH3])COC | C.C=C([SiH3])C=O | -21 ± 2
C=CCC(C)(OS)C(C)(C)O | C.C=CCC(C)(OS)C(C)=O | 27 ± 3
CC[C@](C)(O)[C@]1(C)C[C@H]1F | C.CCC(=O)[C@]1(C)C[C@H]1F | 21 ± 3